Isomers by computed energy, kcal/mol (gas phase, electronic energies; best shapes found; from a machine-learned potential)

isomer,energy
C1=C2CON=C2CSC1,0.0
C1=CC2CON=C2CS1,1.3 ± 0.6
C=C1C=CSCC1N=O,23.9 ± 0.6
C=C1C=C[S+]=CC1N[O-],51.3 ± 2.1
O=N[C@@H]1CS[C@H]2C=C1C2,74.3 ± 0.6

isomer,energy
CC(C)(O)C=C=NC(C)(C)S,0.0
CC(C)(S)/N=C/[C@@H]1C[C@]1(C)O,1.4 ± 0.8
CC(C)(O)C=C=[NH+]C(C)(C)[S-],29.1 ± 0.8

isomer,energy
CCC(Cl)(CF)ON,0.0
CCC(F)(Cl)CON,0.1 ± 0.6
CCC(F)(Cl)[CH-]O[NH3+],63.0 ± 0.6

isomer,energy
C=CSC(=C/C)/N=C/Cl,0.0
C=CSC1=N[C@@H](Cl)[C@H]1C,1.4 ± 0.6
C=CS/C(C=C)=N/CCl,2.9 ± 0.6
C/C=C1\[N-]C(Cl)CC=[S+]1,18.9 ± 2.1

isomer,energy
CCC(=O)/C=C/F,0.0
C/C=C(O)\C=C\F,10.3 ± 0.5
C[C@@H]1C(=O)[C@H]1CF,25.4 ± 0.5

isomer,energy
C=C1CCC#CCCC1=O,0.0
C=C=C1CCC(=C)C(=C)O1,12.7 ± 0.4
C=C=C1OC(=C)[C@@]2(C)C[C@@H]12,14.4 ± 0.4
C=C1C[C@@]23O[C@@]12CCC3=C,20.5 ± 0.4
C=C=C1CCC2=C(CC2)O1,20.5 ± 0.4

isomer,energy
CS/N=C(/F)C#N,0.0
C[n+]1[c-]c(F)ns1,21.4 ± 0.5
C=S=NC(F)C#N,26.9 ± 0.5

isomer,energy
C[C@@]1(F)OC[C@@H]1N,0.0
C=C(F)C(N)CO,2.8 ± 0.5
C[C@@]1(F)N[C@@H]1CO,10.2 ± 0.5

isomer,energy
C/C=C(/CC(=O)CC)C(C)=O,0.0
C=C(O)/C(=C\C)CC(=O)CC,11.7 ± 0.5
C=C(CC)OCC(O)=C=CC,47.4 ± 0.5

isomer,energy
N=C(CN)C(N)=O,0.0
NNC1CNC1=O,39.0 ± 0.5
NCC1NNC1=O,40.9 ± 0.5
NCC(=C=O)NN,60.3 ± 0.5